[1,2] hydrogen shift, calculated reaction energy and barrier (gas phase, no zero-point energy; closed-shell steps only)

(reaction energy, barrier; kJ/mol)
CN(C#CO)[SiH2]NO>>C[N+](=C=C[O-])[SiH2]NO  -18 ± 2  231 ± 2
C=C(C)/C(CO)=N/O>>C=C(C)/C(CO)=[NH+]/[O-]  35 ± 2  234 ± 2
CC1(C)NCC=C(C#N)C1=O>>CC1(C)[NH+]=CCC(C#N)=C1[O-]  104 ± 3  171 ± 3
CCN/C(P)=C/O>>CCNC(P)[C]O  175 ± 2  254 ± 2
CC/C(=N\SC)C(C)F>>[CH2-][SH+]/N=C(\CC)C(C)F  236 ± 3  337 ± 3
C=C=CC(C)(SC)SO>>C=C=CC(C)(SC)[SH]=O  57 ± 3  248 ± 3
C=CC1(C)CCC2=C1[BH2-][O+]=C2>>C=C[C@]1(C)CCC2=COB[C@@H]21  -69 ± 3  31 ± 3
C[Si]1(C2=[S+][BH2-]2)CCSCC1>>C[Si]1(C2BS2)CCSCC1  -90 ± 3  127 ± 3
CC/C(=C\OC)OC>>CCC([C]OC)OC  180 ± 1  254 ± 1
CN1C(=S)BC1[SiH2]F>>C[N+]1=C([SiH2]F)[BH2-]C1=S  44 ± 2  105 ± 2
C=C/C=C(CC)\N=N/C>>C=C/C=C(/CC)[N-][NH+]=C  37 ± 3  259 ± 3
NC#CSCS>>N=C[C]SCS  101 ± 2  309 ± 2